[R]CN(C)C=O (loss of formaldehyde): calculated barriers for 9 substituents R (gas phase, electronic energies; closed-shell steps only; lowest routes found; machine-learned potential)

R = cyanomethyl: CN(C=O)CCC#N → C/N=C\CC#N.C=O

barrier, kJ/mol
CCCN(C)C=O → C=O.CC/C=N\C: 367 ± 2
CCN(C)C=O → C/C=N\C.C=O: 367 ± 2
CN(C=O)COc1ccccc1 → C/N=C\Oc1ccccc1.C=O: 370 ± 4
CN(C=O)CC1CCC1 → C/N=C\C1CCC1.C=O: 371 ± 3
CN(C=O)CCCO → C/N=C\CCO.C=O: 376 ± 2
CN(C=O)CF → C/N=C\F.C=O: 388 ± 2
CN(C=O)CCC#N → C/N=C\CC#N.C=O: 399 ± 2
CN(C=O)CC(F)F → C/N=C\C(F)F.C=O: 409 ± 2
COC(=O)CN(C)C=O → C/N=C\C(=O)OC.C=O: 409 ± 3